Loss of hydrogen cyanide: 4 computed examples (electronic energies, gas phase; products apart; closed-shell steps only; machine-learned potential, ±0.5 kcal/mol)

(barrier, reaction energy; kcal/mol)
C=CC(=C=O)N=C | C#N.C=CC#CO | 61.1 | 29.7
N=COC(F)(Cl)Br | C#N.OC(F)(Cl)Br | 53.3 | 4.2
CC([SiH3])CC=N | C#N.CC(C)[SiH3] | 103.9 | 8.6
C=NC(Br)C1=CCBC1 | Br/C=C1\CBCC1.C#N | 50.1 | 7.1